Addition, calculated (gas phase, electronic energies; relative to separate molecules; ±4 kJ/mol)

barrier, reaction energy in kJ/mol
CPC=C=S.O=NC1(Cl)C=C1 | C/P=C\C(=S)[C@@H]1C[C@]1(Cl)N=O | 108 | -199
N=CC1(O)N=N1.N[C@@H]1O[C@H](N)S1 | N[C@@H]1O[C@H](N[C@@H](N)C2(O)N=N2)S1 | 185 | -55
CB/C(C)=C/S.N=C=CCC=O | CB[C@@H](C)[C@H](S)[C@@H](C#N)CC=O | 72 | -172
N=COC=C=O.OC1=C2CC12O | N[C@@H](OC=C=O)[C@]1(O)C2=C[C@@]21O | 130 | -63
O=c1cco[nH]1.OC=C1CNC1 | O=CC1(C2CONC2=O)CNC1 | 149 | -103
CC1C(O)=C1O.O=C(F)/C=C\F | C[C@@H]1C(O)=C1O[C@H](F)/C=C(\O)F | 104 | -13